Calculated reactions, lowest barriers found (gas phase, no zero-point energy; products apart; closed-shell steps only)

CCBB(O)CC

| product | barrier (kJ/mol) | reaction energy (kJ/mol) |
|---|---|---|
| BC(C)B(O)CC | 117 ± 2 | -46 ± 2 |
| CCBCCBO | 165 ± 2 | -39 ± 2 |
| CCB(BO)CC | 184 ± 2 | 1 ± 2 |
| CCB(O)B(C)C | 221 ± 2 | -57 ± 2 |

* * *

NOC1NNCC=C1F

| product | barrier (kJ/mol) | reaction energy (kJ/mol) |
|---|---|---|
| FC1=CCNN=C1.[NH3+][O-] | 156 ± 3 | 135 ± 3 |
| C=C[C@@H](F)[C@@H](N=N)ON | 303 ± 3 | 58 ± 3 |
| N=C/C=C(/F)C(N)ON | 303 ± 9 | -57 ± 3 |

* * *

CC(C)C1BONP(N)C1

| product | barrier (kJ/mol) | reaction energy (kJ/mol) |
|---|---|---|
| CC(C)C1CP(N)[NH+]2O[BH-]12 | 62 ± 3 | 7 ± 3 |
| BONP(N)CC=C(C)C | 173 ± 3 | 109 ± 3 |
| BONP(N)/C=C/C(C)C | 188 ± 3 | 124 ± 3 |
| CC(C)C(BON)CP=N | 232 ± 3 | 145 ± 3 |
| CC(C)C1CP23=[NH+][B-]12ON3.[H][H] | 236 ± 3 | 138 ± 3 |

* * *

CC[C@@]1(Cl)OC[C@H]2O[C@]21C

| product | barrier (kJ/mol) | reaction energy (kJ/mol) |
|---|---|---|
| CC[C@@]1(Cl)OCC(=O)[C@H]1C | 259 ± 9 | -83 ± 3 |
| C=C1[C@H](O)CO[C@]1(Cl)CC | 260 ± 3 | -18 ± 3 |
| CC[C@@]1(Cl)OC=C[C@@]1(C)O | 283 ± 3 | -35 ± 3 |
| CC[C@@]1(Cl)OC[C@H](C)C1=O | 310 ± 9 | -85 ± 3 |
| C/C=C(/Cl)[C@]1(C)O[C@@H]1CO | 333 ± 3 | 71 ± 3 |